Loss of ethanol, calculated (gas phase, electronic energies; products apart; closed-shell steps only; ±0.6 kcal/mol)

reaction energy, barrier in kcal/mol
- CCOC(O)N1CNCS1 → CCO.O=CN1CNCS1: 5, 44
- CCO[C@@]1(C)[C@@H](N)P1C → C/P=C(\C)C=N.CCO: 9, 45
- CCCPC(C#CS)OCC → CCC/P=C\C#CS.CCO: 7, 53
- CCCPC(C#CS)OCC → CCC/P=C/C#CS.CCO: 9, 54
- CCOC1(C)CCC1 → C=C1CCC1.CCO: 22, 71
- CCOC1(C)CCC1 → CC1=CCC1.CCO: 22, 73
- C=C=CC(Cl)OCC → C#C/C=C/Cl.CCO: 20, 73
- CCO[C@@]1(C)[C@@H](N)P1C → C=C1C(N)P1C.CCO: 26, 74
- CCC(CO)CO → C=CCO.CCO: 26, 109